Lowest calculated barriers found (gas phase, no zero-point energy; products apart; machine-learned potential, ±3 kJ/mol)

{
 "reactant": "C=CC/C(=N\\O)c1ccc(F)cc1",
 "reactions_kj_mol": [
  {
   "product": "C[C@@H]1C[C@@]1(N=O)c1ccc(F)cc1",
   "reaction_energy": 85,
   "barrier": 183
  },
  {
   "product": "O/N=C1\\C[C@@H]2C[C@@H]3C=C1[C@H]2C=C3F",
   "reaction_energy": 133,
   "barrier": 241
  }
 ]
}


{
 "reactant": "COC1=C(BO)NC=CC1",
 "reactions_kj_mol": [
  {
   "product": "COC1=CC=C[NH2+]/C1=[BH-]/O",
   "reaction_energy": 124,
   "barrier": 204,
   "type": "hydrogen shift"
  },
  {
   "product": "COC1=CC=C[NH2+]/C1=[BH-]\\O",
   "reaction_energy": 122,
   "barrier": 207,
   "type": "hydrogen shift"
  },
  {
   "product": "CO[C@@]12C[C@@H]1C=N[C@@H]2BO",
   "reaction_energy": 73,
   "barrier": 303
  },
  {
   "product": "CO[C@@]12C[C@@H]1CN=C2BO",
   "reaction_energy": 64,
   "barrier": 314
  }
 ]
}


{
 "reactant": "C/N=C/C=C(\\C)C(=O)O",
 "reactions_kj_mol": [
  {
   "product": "C=C(/C=C\\NC)C(=O)O",
   "reaction_energy": 18,
   "barrier": 131,
   "type": "[1,5] hydrogen shift"
  },
  {
   "product": "C/N=C/CC1(C)OC1=O",
   "reaction_energy": 110,
   "barrier": 274
  },
  {
   "product": "C/C=C\\C=N\\C.O=C=O",
   "reaction_energy": -9,
   "barrier": 291,
   "type": "loss of carbon dioxide"
  },
  {
   "product": "CN=C=CC(C)=C(O)O",
   "reaction_energy": 131,
   "barrier": 429,
   "type": "[1,5] hydrogen shift"
  }
 ]
}


{
 "reactant": "NC1=NC(O)=CCC1",
 "reactions_kj_mol": [
  {
   "product": "NC1=[NH+]C([O-])=CCC1",
   "reaction_energy": 86,
   "barrier": 170,
   "type": "[1,3] hydrogen shift"
  },
  {
   "product": "NC1=CCCC(O)=N1",
   "reaction_energy": 0,
   "barrier": 202,
   "type": "[1,5] hydrogen shift"
  },
  {
   "product": "N=C1CCC=C(O)N1",
   "reaction_energy": 14,
   "barrier": 204,
   "type": "[1,3] hydrogen shift"
  },
  {
   "product": "NC1CC=CC(O)=N1",
   "reaction_energy": 21,
   "barrier": 231,
   "type": "[1,5] hydrogen shift"
  },
  {
   "product": "N=C1CCCC(O)=N1",
   "reaction_energy": -12,
   "barrier": 296,
   "type": "[1,5] hydrogen shift"
  },
  {
   "product": "CC/C=C(/O)N=C=N",
   "reaction_energy": 104,
   "barrier": 402
  }
 ]
}